Isomers by computed energy, kcal/mol (electronic energies, gas phase; best shapes found; ±0.4 kcal/mol)

O=CC(=[OH+])CS < O=C1C[SH+]C1O < O=CC1([OH2+])CS1
0.0, 3.5, 11.8

CC(=O)OC(C)C(=O)O < C[C@@H]1O[C@@](C)(O)OC1=O < CC(=O)OC(=O)C(C)O < C=C(O)OC(C)C(=O)O < CC1=C(O)OC(C)(O)O1
0.0, 8.7, 12.8, 27.6, 35.2